Computed reactions, easiest found (electronic energies, gas phase; products apart; closed-shell steps only; ±1 kcal/mol)

Start: CC(=O)NCO[SiH2]Cc1ccccc1
→ C=C=O.NCO[SiH2]Cc1ccccc1: barrier 77 kcal/mol   reaction energy 39 kcal/mol
→ C.O=C=NCO[SiH2]Cc1ccccc1: barrier 89 kcal/mol   reaction energy 16 kcal/mol
→ C[C]O.N=CO[SiH2]Cc1ccccc1: barrier 104 kcal/mol   reaction energy 77 kcal/mol